Computed reactant, transition state and product (gas phase, no zero-point energy; from a machine-learned potential, ±3 kJ/mol)

COP(=O)(OC)OC(C)C → C=CC.COP(=O)(O)OC (loss of propene)

23
reactant, positions in Å
C -1.61 1.38 1.38
C -1.06 1.27 -0.02
C -0.92 2.61 -0.71
O 0.28 0.70 0.04
P 0.45 -0.85 -0.12
O -0.53 -1.68 0.58
O 1.95 -1.08 0.30
C 2.24 -1.16 1.70
O 0.49 -1.03 -1.68
C 0.46 -2.37 -2.21
H -1.65 0.39 1.84
H -0.97 2.03 1.99
H -2.61 1.80 1.35
H -1.68 0.60 -0.61
H -0.50 2.48 -1.71
H -1.90 3.08 -0.79
H -0.26 3.26 -0.14
H 3.29 -1.43 1.78
H 2.08 -0.19 2.16
H 1.61 -1.90 2.17
H 0.21 -2.28 -3.26
H 1.43 -2.83 -2.10
H -0.30 -2.96 -1.69

23
transition state, 183 kJ/mol above the reactant
C -1.99 1.10 0.71
C -1.20 1.86 -0.17
C -0.37 2.99 0.31
O 0.48 0.75 -0.73
P 0.44 -0.71 -0.41
O -0.48 -1.05 0.74
O 1.88 -1.30 -0.12
C 2.53 -0.93 1.10
O 0.04 -1.50 -1.72
C -0.14 -2.91 -1.63
H -1.29 0.03 0.80
H -2.04 1.45 1.73
H -2.91 0.70 0.30
H -1.42 1.83 -1.23
H 0.45 3.19 -0.37
H -1.02 3.87 0.35
H 0.00 2.80 1.31
H 3.57 -1.23 1.00
H 2.47 0.15 1.25
H 2.06 -1.45 1.93
H -0.65 -3.21 -2.54
H 0.82 -3.41 -1.56
H -0.75 -3.17 -0.77

23
product, +51 kJ/mol relative to the reactant
C -2.58 1.08 1.16
C -1.87 1.88 0.37
C -0.87 2.88 0.85
O 0.89 0.87 -1.08
P 0.78 -0.55 -0.80
O -0.19 -0.91 0.39
O 2.10 -1.31 -0.39
C 2.83 -0.82 0.74
O 0.31 -1.39 -2.04
C 0.14 -2.81 -1.94
H -0.84 -0.20 0.55
H -2.47 1.11 2.24
H -3.30 0.38 0.76
H -2.00 1.82 -0.70
H 0.10 2.68 0.39
H -1.17 3.89 0.56
H -0.77 2.85 1.94
H 3.77 -1.37 0.77
H 3.04 0.24 0.61
H 2.27 -0.99 1.65
H -0.29 -3.14 -2.87
H 1.11 -3.29 -1.78
H -0.53 -3.05 -1.11

Bond lengths, start to saddle to product (Å; atoms in order): C1-H11 1.09, 1.28, 2.24; C2-O4 1.45, 2.09, 3.28; O6-H11 2.67, 1.34, 0.97